Calculated reactions, lowest barriers found (gas phase, no zero-point energy; relative to the pair in contact; ±2 kJ/mol)

# C=S(=O)([O-])OCC.F

| product | barrier (kJ/mol) | reaction energy (kJ/mol) |
|---|---|---|
| CCOS(C)(=O)([O-])F | 60 | 47 |